Loss of ketene, calculated reaction energy (electronic energies, gas phase; reactants and products apart; closed-shell steps only; from a machine-learned potential)

(reaction energy; eV)
- C=C(OC)C(C)C(C)=O → C/C=C(\C)OC.C=C=O: 1.27 ± 0.02
- [BH3-][O+](C(C)=O)C(=O)CC(F)F → C=C=O.[BH3-]/[O+]=C(/O)CC(F)F: 0.72 ± 0.03
- COC1=C(C)[SiH](C=C=O)CO1 → C=C=O.COC1=[O+]C[Si-]=C1C: 1.91 ± 0.03
- CNC(O)(F)C=C=O → C=C=O.CNC(=O)F: -0.22 ± 0.02
- O=C(O)CC(=O)B(O)O → C=C=O.O=C(O)B(O)O: 1.05 ± 0.03
- C=COC(O)C(=N)CC → C=C=O.CC/C(N)=C\O: 0.69 ± 0.03
- [BH3-]/[O+]=C(/F)COC(C)=O → C=C=O.[BH3-]/[O+]=C(/F)CO: 1.68 ± 0.03
- O=C(O)CC(=O)[N+](=O)[O-] → C=C=O.O=NOC(=O)O: 0.80 ± 0.03
- CC(=O)C(N)F.CCC1=CC1O → C=C=O.CCC1=CC1O.NCF: 1.17 ± 0.04